Isomers by computed energy, kcal/mol (gas phase, no zero-point energy; best shapes found; ±0.6 kcal/mol)

isomer,energy
O=C(CBr)c1ccc(Cl)cc1,0.0
O=C1[C@@H](Br)[C@]12C=C[C@H](Cl)C=C2,60.5
O=C(CBr)C1=CCC(Cl)=C=C1,75.2

isomer,energy
N[C@@]1(F)CC=N[C@@]1(O)Cl,0.0
N=CCC(N)(F)C(=O)Cl,4.0
NC1(F)CCN(Cl)C1=O,8.9
N[C@@]1(F)CCN2O[C@@]21Cl,42.5
N[C@@]12CCN1O[C@@]2(F)Cl,62.3